Easiest reactions found, calculated (electronic energies, gas phase; ±3 kJ/mol)

reaction, barrier, reaction energy (kJ/mol)
C=C[C@H]1OC(=S)C[C@@H]1C>>CC1C=CCSC(=O)C1,150,-38
C=C[C@H]1OC(=S)C[C@@H]1C>>C=CCC(=S)O/C=C/C,262,84
C=C[C@H]1OC(=S)C[C@@H]1C>>C=C[C@H]1OC(S)=C[C@@H]1C,266,58
C=C[C@H]1OC(=S)C[C@@H]1C>>C=CC(=O)C(C)CC=S,299,47
C=C[C@H]1OC(=S)C[C@@H]1C>>C=CC(C=C)OC(=C)S,308,152
C=C[C@H]1OC(=S)C[C@@H]1C>>C=C=CC(C)CC(O)=S,329,82